Retro-[2+1] cycloaddition, calculated (electronic energies, gas phase; products apart; ±2 kJ/mol)

barrier, reaction energy in kJ/mol
C#CN1C(=O)C1C | C#C/N=C/C.[C-]#[O+] | 85 | -82
CC(C)C1(OC(N)=O)OC1=O | CC(C)C(=O)OC(N)=O.[C-]#[O+] | 72 | -85
CC1C(=O)N1[SiH3] | C/C=N\[SiH3].[C-]#[O+] | 147 | -25
N[C@H]1C(=O)[C@]1(N)Cl | N/C=C(\N)Cl.[C-]#[O+] | 125 | -115
CC1C(=O)N1[SiH3] | C/C=N/[SiH3].[C-]#[O+] | 144 | -37